Computed activation energies (gas phase, electronic energies; relative to separate molecules; ±0.7 kcal/mol)

CC([NH:3]C[N:1]=[C:2]=N)=[O:4].[O+](=[CH2:5])[O-:6] → CC1=[N:3]C[N:1]([CH2:5]O[OH:6])[C:2](=N)[O:4]1 (two become one): broken N3-H7; formed N1-C5, C2-O4, H7-O6; barrier -7.4 kcal/mol

CC(=O)NC[N:1]=[C:2]=N.[O+](=[CH2:3])[O-:4] → CC(=O)NC[N:1]1[C:2](=N)[O:4]O[CH2:3]1 ([3+2] cycloaddition): formed N1-C3, C2-O4; barrier -3.9 kcal/mol

C[C:1](NCN=C=N)=[O:2].[O+](=[CH2:3])[O-:4] → C[C:1]1(NCN=C=N)[O:2][CH2:3]O[O:4]1 ([3+2] cycloaddition): formed C1-O4, O2-C3; barrier -2.1 kcal/mol

CC(=O)NCN=[C:1]=[NH:2].[O+](=[CH2:3])[O-:4] → CC(=O)NC/N=[C:1]1\[NH:2][CH2:3]O[O:4]1 ([3+2] cycloaddition): formed C1-O4, N2-C3; barrier 6.7 kcal/mol

C[Si](C)(C)CN=[C:1]=[NH:2].[O+](=[CH2:3])[O-:4] → C[Si](C)(C)C/N=[C:1]1/[NH:2][CH2:3]O[O:4]1 ([3+2] cycloaddition): formed C1-O4, N2-C3; barrier -5.8 kcal/mol

C[Si:2](C)(C)[CH2:1]N=C=N.[O+](=[CH2:3])[O-:4] → C[Si:2](C)(C)[O:4]O[CH2:3][CH2:1]N=C=N (two become one): broken C1-Si2; formed C1-C3, Si2-O4; barrier 25.6 kcal/mol

CN=[C:1]=[NH:2].[O+](=[CH2:3])[O-:4] → C/N=[C:1]1/[NH:2][CH2:3]O[O:4]1 ([3+2] cycloaddition): formed C1-O4, N2-C3; barrier -3.7 kcal/mol

C[N:1]=[C:2]=N.[O+](=[CH2:3])[O-:4] → C[N:1]1[C:2](=N)[O:4]O[CH2:3]1 ([3+2] cycloaddition): formed N1-C3, C2-O4; barrier -1.7 kcal/mol

C[N:1]=[C:2]=N.[O+](=[CH2:3])[O-:4] → C[N:1]1[C:2](=N)[CH2:3]O[O:4]1 ([3+2] cycloaddition): formed N1-O4, C2-C3; barrier 19.1 kcal/mol

C(=[O:3])[OH:4].N#CC[N:1]=C=[NH:2] → C([OH:3])=[O:4].N#CC[NH:1]C#[N:2] (exchange): broken N2-H5, O4-H6; formed N1-H6, H5-O3; barrier 9.4 kcal/mol

C(=[O:3])[OH:4].N#CC[N:1]=[C:2]=N → N#CC[NH:1][C:2](=N)[O:3]C=[O:4] (addition): broken O4-H5; formed N1-H5, C2-O3; barrier 13.6 kcal/mol

N#CCN=C=[NH:1].O[CH:3]=[O:2] → N#CCN=C=[N:1][CH:3](O)[OH:2] (addition): broken N1-H4; formed N1-C3, H4-O2; barrier 29.3 kcal/mol

C(=[O:3])[OH:4].COCN=[C:1]=[NH:2] → COC/N=[C:1](/[NH2:2])[O:3]C=[O:4] (addition): broken O4-H5; formed C1-O3, N2-H5; barrier 11.1 kcal/mol

C(=[O:3])[OH:4].COC[N:1]=[C:2]=N → COC[NH:1][C:2](=N)[O:3]C=[O:4] (addition): broken O4-H5; formed N1-H5, C2-O3; barrier 16.5 kcal/mol

COC[N:1]=C=[NH:2].O[CH:4]=[O:3] → COC[N:1](C#[N:2])[CH:4](O)[OH:3] (addition): broken N2-H5; formed N1-C4, H5-O3; barrier 28.0 kcal/mol

CO[CH2:1]N=C=N.O=[CH:2][OH:3] → CO[CH:1](N=C=N)[CH:2]=O.[OH2:3] (exchange): broken C1-H4, C2-O3; formed C1-C2, H4-O3; barrier 78.7 kcal/mol

C(=[O:3])[OH:4].N=[C:2]=[N:1]C[SiH3] → N=[C:2]([NH:1]C[SiH3])[O:3]C=[O:4] (addition): broken O4-H5; formed N1-H5, C2-O3; barrier 12.5 kcal/mol

N=[C:2]=N[CH2:1][SiH3:3].O[CH:5]=[O:4] → N=[C:2](N=[CH2:1])[CH:5](O)[O:4][SiH3:3] (two become one): broken C1-Si3; formed C2-C5, Si3-O4; barrier 49.5 kcal/mol

O=[CH:2][OH:3].[SiH3]CN=C=[NH:1] → O=[CH:2][N:1]=C=NC[SiH3].[OH2:3] (exchange): broken N1-H4, C2-O3; formed N1-C2, H4-O3; barrier 50.2 kcal/mol

O=[CH:3]O.[SiH3]CN=[C:1]=[NH:2] → O=[C:3](O)/[C:1](=N\C[SiH3])[NH2:2] (addition): broken C3-H4; formed C1-C3, N2-H4; barrier 60.2 kcal/mol

N=[C:2]=[N:1]C[SiH3].O=[CH:3]O → N=[C:2]([NH:1]C[SiH3])[C:3](=O)O (addition): broken C3-H4; formed N1-H4, C2-C3; barrier 65.5 kcal/mol

C(=[N:1]CC1CO1)=[NH:2].C(=[O:3])[OH:4] → C([NH:1]CC1CO1)#[N:2].C([OH:3])=[O:4] (exchange): broken N2-H5, O4-H6; formed N1-H6, H5-O3; barrier 11.8 kcal/mol

C(=[O:3])[OH:4].N=[C:2]=[N:1]CC1CO1 → N=[C:2]([NH:1]CC1CO1)[O:3]C=[O:4] (addition): broken O4-H5; formed N1-H5, C2-O3; barrier 12.9 kcal/mol

C(=NCC1CO1)=[NH:1].O[CH:3]=[O:2] → O[CH:3]([N:1]=C=NCC1CO1)[OH:2] (addition): broken N1-H4; formed N1-C3, H4-O2; barrier 43.5 kcal/mol

N=[C:2]=N[CH2:1]C1CO1.O[CH:4]=[O:3] → N=[C:2](/N=[CH:1]\C1CO1)[O:3][CH2:4]O (addition): broken C1-H5; formed C2-O3, H5-C4; barrier 49.8 kcal/mol

C(=NCC1CO1)=[NH:1].O=[CH:2][OH:3] → O=[CH:2][N:1]=C=NCC1CO1.[OH2:3] (exchange): broken N1-H4, C2-O3; formed N1-C2, H4-O3; barrier 50.0 kcal/mol

N=[C:2]=N[CH2:1]C1CO1.O[CH:4]=[O:3] → N=[C:2](/N=[CH:1]\C1CO1)[CH:4](O)[OH:3] (addition): broken C1-H5; formed C2-C4, H5-O3; barrier 54.7 kcal/mol

C(=[O:3])[OH:4].OCCC[N:1]=C=[NH:2] → C([OH:3])=[O:4].OCCC[NH:1]C#[N:2] (exchange): broken N2-H5, O4-H6; formed N1-H6, H5-O3; barrier 13.1 kcal/mol

C(=[O:3])[OH:4].N=[C:2]=[N:1]CCCO → N=[C:2]([NH:1]CCCO)[O:3]C=[O:4] (addition): broken O4-H5; formed N1-H5, C2-O3; barrier 13.7 kcal/mol

N=C=NCCC[OH:1].O=[CH:2][OH:3] → N=C=NCCC[O:1][CH:2]=O.[OH2:3] (exchange): broken O1-H4, C2-O3; formed O1-C2, H4-O3; barrier 46.8 kcal/mol

N=[C:2]=[N:1]CCCO.O=[CH:3]O → N=[CH:2][N:1](CCCO)[C:3](=O)O (addition): broken C3-H4; formed N1-C3, C2-H4; barrier 62.0 kcal/mol

O=[CH:3]O.OCCCN=[C:1]=[NH:2] → O=[C:3](O)[NH:2]/[CH:1]=N/CCCO (addition): broken C3-H4; formed C1-H4, N2-C3; barrier 63.6 kcal/mol